Computed reactions, easiest found (gas phase, electronic energies; products apart; ±2 kJ/mol)

From CCC([BH2-]SC)[N+]#N

| product | barrier (kJ/mol) | reaction energy (kJ/mol) | kind |
|---|---|---|---|
| CCCBSC.N#N | 16 | -272 | loss of nitrogen |
| C=[S+][BH2-]C(CC)N=N | 213 | 122 | [1,6] hydrogen shift |
| C=C.C[S+]1[BH2-]C=NN1 | 249 | 115 | loss of ethylene |